Calculated start, saddle point and product (electronic energies, gas phase; from a machine-learned potential, ±0.03 eV)

COP(C)(=O)OCCC(C)=O → C=P(O)(OC)OCCC(C)=O ([1,3] hydrogen shift)

Reactant (Å):
C -0.2 1.6 1.5
P 1.1 1.3 0.3
O 2.5 1.3 0.9
O 0.9 2.2 -0.9
C 1.6 3.5 -1.0
O 0.7 -0.1 -0.4
C 0.9 -1.3 0.3
C -0.1 -2.3 -0.3
C -1.5 -2.0 0.0
C -2.6 -2.5 -0.9
O -1.8 -1.3 1.0
H -1.1 1.6 1.0
H 0.0 2.6 1.9
H -0.1 0.9 2.3
H 1.1 4.2 -0.3
H 2.6 3.3 -0.6
H 1.6 3.8 -2.0
H 1.9 -1.6 0.2
H 0.7 -1.2 1.4
H 0.1 -2.4 -1.3
H 0.1 -3.3 0.2
H -3.6 -2.3 -0.5
H -2.4 -3.6 -1.0
H -2.4 -2.1 -1.9

Transition state (Å), 2.82 eV above it:
C -0.0 1.6 1.6
P 1.0 1.2 0.3
O 2.3 1.1 1.2
O 1.3 2.1 -1.0
C 1.7 3.5 -0.7
O 0.7 -0.1 -0.4
C 0.7 -1.3 0.3
C -0.3 -2.3 -0.4
C -1.7 -1.9 -0.2
C -2.7 -2.5 -1.1
O -2.0 -1.2 0.7
H -1.0 1.1 1.6
H -0.0 2.7 1.9
H 1.4 1.2 2.0
H 0.9 4.0 -0.2
H 2.6 3.5 -0.2
H 1.8 3.9 -1.7
H 1.7 -1.7 0.3
H 0.4 -1.2 1.3
H -0.0 -2.3 -1.5
H -0.1 -3.3 -0.0
H -3.7 -2.4 -0.7
H -2.5 -3.6 -1.2
H -2.6 -2.1 -2.1

Product (Å), at +1.83 eV:
C 0.1 1.5 1.8
P 1.1 1.2 0.5
O 2.6 1.3 1.0
O 1.1 2.0 -0.8
C 1.3 3.4 -0.7
O 0.8 -0.2 -0.2
C 0.5 -1.4 0.6
C -0.3 -2.3 -0.3
C -1.7 -1.8 -0.4
C -2.5 -2.2 -1.6
O -2.2 -1.0 0.4
H -1.0 1.2 1.8
H 0.4 2.2 2.5
H 2.7 1.1 1.9
H 0.5 3.8 -0.1
H 2.3 3.6 -0.4
H 1.1 3.8 -1.7
H 1.5 -1.9 0.8
H 0.0 -1.2 1.5
H 0.1 -2.5 -1.2
H -0.4 -3.3 0.2
H -3.5 -1.9 -1.5
H -2.4 -3.3 -1.7
H -2.1 -1.8 -2.5

Changing bonds at start, saddle and product (Å; atoms numbered as listed): C1–H14 1.09, 1.57, 2.63; O3–H14 2.98, 1.22, 0.96